Easiest reactions found, calculated (electronic energies, gas phase; products apart; ±0.6 kcal/mol)

reactant: C=CC(CC(C)=O)OC/C=C\c1ccco1
product: C=CC(=O)CC(C)=O.C=CCc1ccco1
barrier: 48.8 kcal/mol
reaction energy: 2.4 kcal/mol

reactant: C=CC(CC(C)=O)OC/C=C\c1ccco1
product: CC(=O)[C@@H]1[C@@H](C)[C@H]1OC/C=C\c1ccco1
barrier: 69.0 kcal/mol
reaction energy: 2.2 kcal/mol